Easiest computed reactions found for O=C=NCOC(F)(F)F, by partner (electronic energies, gas phase; relative to separate molecules; products in contact; ±0.8 kcal/mol)

barrier and reaction energy in kcal/mol
hydroxyborane → O=CN(BO)COC(F)(F)F   12   -50
vinyl alcohol → O=CC/C(O)=N\COC(F)(F)F   20   -14
phosphaethene → CPC(=O)/N=C\OC(F)(F)F   26   -20
hydrogen chloride → O=C(Cl)NCOC(F)(F)F   26   -17
ethanol → CCOC(=O)NCOC(F)(F)F   27   -30
methanethiol → CSC(=O)NCOC(F)(F)F   29   -25
hydroxylamine → NOC(=O)NCOC(F)(F)F   30   -27
trimethylamine → C=NC(=O)[N+](C)(C)C.[O-]C(F)(F)F   31   10
pyridine → O=C1[C@H]2C=C[C@H](N=C2)N1COC(F)(F)F   45   6
N,N-dimethylvinylamine → C[C@H]([C@@H](N=C=O)OC(F)(F)F)N(C)C   47   -24